[1,4] hydrogen shift: 10 computed examples (gas phase, electronic energies; closed-shell steps only)

(reaction energy; kcal/mol)
- OC1=C=CCCC1=S → [O-]C1=C=CCCC1=[SH+]: 19.7 ± 2.1
- CC(C)CC(S)=C=N → CC(C)CC([S-])=C=[NH2+]: 16.1 ± 0.6
- CP(C)C[O-] → [CH2-]P(C)CO: 13.5 ± 0.4
- C=C(C)C[O-] → [CH-]=C(C)CO: 17.3 ± 0.2
- Cc1ccc(C[O-])cc1 → Cc1c[c-]c(CO)cc1: 14.7 ± 0.4
- C[Si](C)(C)C[O-] → [CH2-][Si](C)(C)CO: 7.9 ± 0.4
- O=NC1=C(O)CC[SiH2]1 → [O-]/[NH+]=C1\[SiH2]CC=C1O: 1.6 ± 0.6
- [O-]Cc1ccccc1 → OCc1[c-]cccc1: 15.0 ± 0.3
- [O-]Cc1ccc(F)cc1 → OCc1[c-]cc(F)cc1: 12.5 ± 0.6
- C=CC[O-] → [CH-]=CCO: 17.1 ± 0.2